Easiest reactions found, calculated (electronic energies, gas phase; products apart; closed-shell steps only)

**CC1=C(CS)C(Br)CCC1**
- Br.CC1=CCCC=C1CS: Ea = 37.0 ± 0.7 kcal/mol   reaction energy 22.2 ± 0.7 kcal/mol
- C=C1CCCC(Br)C1=C.S: Ea = 57.8 ± 0.7 kcal/mol   reaction energy 23.4 ± 0.7 kcal/mol
- C=C1[C@H](Br)CCC[C@]1(C)S: Ea = 59.0 ± 2.1 kcal/mol   reaction energy 5.7 ± 0.7 kcal/mol
- C[C@H]1CCC[C@H](Br)[C@@]12CS2: Ea = 61.5 ± 0.7 kcal/mol   reaction energy -0.3 ± 0.7 kcal/mol
- C=C1C(C)=CCCC1Br.S: Ea = 67.0 ± 0.8 kcal/mol   reaction energy 18.0 ± 0.7 kcal/mol

* * *

**C=CC(C=C)CN**
- C=C/C=C/C.C=N: Ea = 48.0 ± 0.5 kcal/mol   reaction energy 16.0 ± 0.5 kcal/mol
- C=CC(=C)C=C.N: Ea = 58.1 ± 0.5 kcal/mol   reaction energy 9.1 ± 0.5 kcal/mol
- C#C.C/C=C/CN: Ea = 71.1 ± 0.6 kcal/mol   reaction energy 36.7 ± 0.5 kcal/mol
- C=C[C@H]1CN[C@@H]1C: Ea = 73.8 ± 0.5 kcal/mol   reaction energy 4.5 ± 0.5 kcal/mol
- C=CC1CCNC1: Ea = 99.3 ± 0.5 kcal/mol   reaction energy -10.5 ± 0.5 kcal/mol
- C[C@H]1C=C[C@@H]1CN: Ea = 104.6 ± 0.5 kcal/mol   reaction energy 5.2 ± 0.5 kcal/mol

* * *

**NN/C(CNO)=N/C(N)=O**
- NNC1(/N=C(/N)O)CN1O: Ea = 38.2 ± 0.7 kcal/mol   reaction energy 30.1 ± 0.7 kcal/mol
- N=C([O-])/[NH+]=C(\CNO)NN: Ea = 48.2 ± 0.7 kcal/mol   reaction energy 28.2 ± 0.7 kcal/mol
- N/N=C(\CNO)NC(N)=O: Ea = 51.9 ± 0.7 kcal/mol   reaction energy -0.1 ± 0.7 kcal/mol
- N=C/C(=N\C(N)=O)NN.O: Ea = 59.9 ± 0.7 kcal/mol   reaction energy -23.6 ± 0.7 kcal/mol

* * *

**CSCO[SiH2]F**
- C=S.CO[SiH2]F: Ea = 70.7 ± 0.5 kcal/mol   reaction energy 26.9 ± 0.4 kcal/mol
- CSC=O.F[SiH3]: Ea = 73.8 ± 0.4 kcal/mol   reaction energy 38.9 ± 0.4 kcal/mol
- C1O[SiH2]CS1.F: Ea = 78.8 ± 0.5 kcal/mol   reaction energy 41.4 ± 0.4 kcal/mol
- CS[C@H]1O[Si@@H]1F.[H][H]: Ea = 86.6 ± 0.5 kcal/mol   reaction energy 47.5 ± 0.4 kcal/mol
- CCSO[SiH2]F: Ea = 90.0 ± 0.5 kcal/mol   reaction energy 5.4 ± 0.4 kcal/mol